Substitution at carbon, calculated reaction energy and barrier (electronic energies, gas phase; relative to the pair in contact; products in contact; machine-learned potential, ±0.6 kcal/mol)

(reaction energy, barrier; kcal/mol)
- C=[O+]C.N#Cc1ccc([SiH2]Cl)cc1 → C=O.C[N+]#Cc1ccc([SiH2]Cl)cc1: -20, 9
- COC(=O)[SiH2]Cl.[C-]#N → CC#N.O=C([O-])[SiH2]Cl: -42, 12
- CS[SiH2]Cl.[Cl-] → CCl.[S-][SiH2]Cl: -2, 16
- C=[O+]C.O[SiH2]Cl → C=O.C[OH+][SiH2]Cl: -9, 19
- COc1ccc([SiH2]Cl)cc1.[Br-] → CBr.[O-]c1ccc([SiH2]Cl)cc1: +18, 28
- C=[O+]C.OCC[SiH2]Cl → C=O.C[OH+]CC[SiH2]Cl: -13, 49